Isomers, calculated energies in kcal/mol (gas phase, electronic energies; best shapes found)

isomer,energy
CBN1C(C)=C(OC)C1C,0.0
CB/C(C)=C(/OC)C(C)=N,12.6 ± 0.7
CBNC1(C)C(C)=C1OC,17.7 ± 0.7
COC1=C(C)[NH+]2[BH-](C)C12C,25.7 ± 0.7

isomer,energy
CCCS/C=C/C#N,0.0
N=C=CC1CCCS1,9.9 ± 0.6
CCCSC=C=C=N,36.1 ± 0.6
CCCNC#CC=S,38.7 ± 0.6

isomer,energy
C=CC/C(O)=C/C(C)=O,0.0
C=CC/C(O)=C/CC=O,19.0 ± 0.4
C=CCC(=O)/C=C/CO,21.0 ± 0.4
C=CCC(=O)/C=C\CO,21.2 ± 0.4
C=CCC(O)/C=C\C=O,24.0 ± 0.4
C[C@@H]1CC(=O)[C@@H]1[C@H]1CO1,33.2 ± 0.4
C=CC/C(O)=C/C1CO1,38.0 ± 0.4

isomer,energy
C=C=CB(C)O,0.0
C#CCB(C)O,3.0 ± 0.4
C=C1CB(O)C1,4.3 ± 0.4

isomer,energy
CC[C@@H]1CC[C@@]2(O)[C]N[C@@H]1O2,0.0
CC[C@@H]1CCO[C@H]1NC#CO,22.9 ± 0.8
CCCCCO/C=N/C#CO,28.4 ± 0.8
C=C[C@@H](CC)[C@@H](O)NC#CO,30.9 ± 0.8
CCC(/C=N/C#CO)CCO,32.7 ± 0.8

isomer,energy
CCC1CONC1=N,0.0
CCC(C#N)CON,1.5 ± 0.6
CCC(=C=N)CON,27.8 ± 0.6

isomer,energy
O=C/N=C1/C(=O)C=C1F,0.0
O=C=N[C@@]12C(=O)[C@@H]1[C@H]2F,4.7 ± 0.6
O=C=CC(F)=C=NC=O,15.2 ± 0.6
O=C1[C@@H]2[C@]13N=CO[C@]23F,15.3 ± 0.7

isomer,energy
CS(=O)(=O)/C=C(/O)Cc1cccs1,0.0
CS(=O)(=O)[C@@H]1[C@H](O)[C@@H]1c1cccs1,12.9 ± 0.9
O=S1(=O)C[C@@H]1[C@@H](O)Cc1cccs1,21.9 ± 0.9
CS(=O)(O)=C/C(O)=C\c1cccs1,38.2 ± 0.9
C=S(=O)(O)/C=C(/O)Cc1cccs1,48.3 ± 0.9

isomer,energy
C=CC(=O)SN=O,0.0
O=NCC1OC1=S,26.8 ± 0.5
O=NOC1CC1=S,43.8 ± 0.6
O=NS[C@@]12C[C@@H]1O2,59.0 ± 0.5

isomer,energy
COC(=O)/C=C(\O)CS,0.0
COC(=O)CC1(O)CS1,8.0 ± 0.6
CO/C(O)=C/C1(O)CS1,33.8 ± 0.6